Calculated reaction energies (gas phase, no zero-point energy; closed-shell steps only; machine-learned potential, ±0.5 kcal/mol)

{
  "reactant": "C[BH2-][N+]#CB(O)O",
  "reactions_kcal_mol": [
    {
      "product": "C[BH-]1[NH+]=C1B(O)O",
      "reaction_energy": 15
    },
    {
      "product": "BN=C(C)B(O)O",
      "reaction_energy": -12,
      "type": "[1,3] shift of a group"
    },
    {
      "product": "CB/N=C\\B(O)O",
      "reaction_energy": -17
    },
    {
      "product": "OB(O)C1CBN1",
      "reaction_energy": -14
    }
  ]
}

---

{
  "reactant": "CS/C(C)=N/CN",
  "reactions_kcal_mol": [
    {
      "product": "CC(=S)N(C)CN",
      "reaction_energy": -5,
      "type": "[1,3] shift of a group"
    },
    {
      "product": "C=NC(C)(N)SC",
      "reaction_energy": 7,
      "type": "[1,3] shift of a group"
    },
    {
      "product": "CSC1(C)NCN1",
      "reaction_energy": 17
    }
  ]
}